Substituent effects on [R]C#C with phosphaethene (addition), calculated (gas phase, electronic energies; relative to separate molecules; lowest routes found)

R = isopropenyl: C#CC(=C)C.C=P → C=P/C=C/C(=C)C

| R | barrier (kJ/mol) | reaction energy (kJ/mol) |
|---|---|---|
| carboxymethyl | 124 ± 2 | -187 ± 2 |
| hydroxymethyl | 119 ± 2 | -186 ± 2 |
| isopropenyl | 112 ± 2 | -192 ± 2 |
| acetyl | 102 ± 2 | -198 ± 2 |
| 4-methoxyphenyl | 116 ± 4 | -186 ± 4 |